Computed reactions, easiest found (gas phase, no zero-point energy; ±0.4 kcal/mol)

reactant: C#CCC1C=CC=C1
product: C#CCC1=CC=CC1
reaction energy: -1.6 kcal/mol
barrier: 28.6 kcal/mol

reactant: C#CCC1C=CC=C1
product: C=C=CC1C=CC=C1
reaction energy: -0.3 kcal/mol
barrier: 41.3 kcal/mol


reactant: [SiH3]C1C=CC=C1
product: [SiH3]C1=CC=CC1
reaction energy: +1.2 kcal/mol
barrier: 29.4 kcal/mol

reactant: [SiH3]C1C=CC=C1
product: C1=C[C@H]2[SiH2][C@H]2C1
reaction energy: +16.4 kcal/mol
barrier: 54.4 kcal/mol


reactant: CC(=O)OC1C=CC=C1
product: CC(=O)OC1=CC=CC1
reaction energy: -2.8 kcal/mol
barrier: 29.7 kcal/mol

reactant: CC(=O)OC1C=CC=C1
product: C[C@]12O[C@H]3[C@H](C=C[C@H]31)O2
reaction energy: +31.9 kcal/mol
barrier: 51.2 kcal/mol

reactant: CC(=O)OC1C=CC=C1
product: O=C1C[C@H]2C=CC[C@H]2O1
reaction energy: -18.6 kcal/mol
barrier: 60.4 kcal/mol

reactant: CC(=O)OC1C=CC=C1
product: C=C1O[C@@H]2C=CC[C@@H]2O1
reaction energy: +12.4 kcal/mol
barrier: 73.9 kcal/mol

reactant: CC(=O)OC1C=CC=C1
product: C=C(O)OC1C=CC=C1
reaction energy: +26.6 kcal/mol
barrier: 74.2 kcal/mol